Calculated start, saddle point and product (gas phase, no zero-point energy; ±0.8 kcal/mol)

C=C=C(C)C(C)(CF)CN=C → C=C[C@]1(C)[C@@H](N=C)[C@@]1(C)CF

25
reactant, positions in Å
C 0.70 2.39 1.40
C 0.75 1.45 0.49
C 0.81 0.52 -0.43
C 1.64 0.75 -1.67
C 0.10 -0.82 -0.25
C 1.12 -1.89 0.16
C -0.60 -1.25 -1.54
F 0.32 -1.70 -2.48
C -0.97 -0.75 0.84
N -2.11 0.04 0.43
C -2.53 0.92 1.24
H 1.41 2.44 2.21
H -0.06 3.16 1.35
H 2.14 1.71 -1.62
H 1.01 0.73 -2.56
H 2.39 -0.03 -1.79
H 1.94 -1.94 -0.56
H 0.65 -2.87 0.20
H 1.54 -1.65 1.14
H -1.28 -2.08 -1.33
H -1.16 -0.43 -1.98
H -0.52 -0.38 1.78
H -1.32 -1.77 1.02
H -2.06 1.10 2.21
H -3.40 1.51 0.96

25
transition state, 50.6 kcal/mol above the reactant
C 0.75 2.45 1.15
C 0.69 1.16 0.72
C 0.82 0.43 -0.42
C 1.59 0.85 -1.62
C 0.10 -0.91 -0.30
C 1.09 -2.01 0.09
C -0.65 -1.30 -1.57
F 0.25 -1.55 -2.60
C -0.88 -0.66 0.81
N -1.97 0.15 0.51
C -2.66 0.65 1.47
H 1.03 2.68 2.17
H 0.41 3.26 0.53
H 2.12 1.78 -1.43
H 0.92 1.00 -2.47
H 2.30 0.08 -1.93
H 1.85 -2.13 -0.67
H 0.56 -2.96 0.21
H 1.57 -1.75 1.04
H -1.21 -2.22 -1.40
H -1.32 -0.51 -1.89
H 0.11 0.35 1.45
H -1.00 -1.39 1.60
H -2.41 0.47 2.52
H -3.52 1.26 1.23

25
product, -7.0 kcal/mol relative to the reactant
C 2.35 1.74 0.92
C 1.41 0.80 1.02
C 0.39 0.49 -0.01
C 0.32 1.47 -1.15
C 0.07 -0.98 -0.26
C 0.82 -2.06 0.48
C -0.33 -1.38 -1.64
F 0.82 -1.57 -2.41
C -0.91 -0.12 0.52
N -2.13 0.26 -0.09
C -3.14 0.37 0.66
H 3.06 1.90 1.72
H 2.45 2.36 0.04
H 0.27 2.49 -0.76
H -0.57 1.31 -1.76
H 1.20 1.38 -1.79
H 1.79 -2.22 0.03
H 0.26 -3.00 0.42
H 0.96 -1.83 1.53
H -0.86 -2.33 -1.62
H -0.95 -0.64 -2.14
H 1.38 0.21 1.94
H -0.94 -0.30 1.59
H -3.11 0.18 1.74
H -4.09 0.66 0.22

Changing bonds at start, saddle and product (Å; atoms numbered as listed): C9–H22 1.10, 1.55, 2.71; C2–H22 2.57, 1.24, 1.08; C3–C9 2.53, 2.36, 1.53